Easiest reactions found, calculated (gas phase, electronic energies; reactants and products apart; closed-shell steps only)

Reactions of C=CC#CC1=NOC(=N)OC1
1. C=CC#CC(=C)N=O.N=C=O; ΔE 15 ± 1 kcal/mol, barrier 52 ± 1 kcal/mol
2. N=C1OCC2=C=C=CCN2O1; ΔE 48 ± 1 kcal/mol, barrier 61 ± 1 kcal/mol
3. C=CC#C/C(CO)=N/OC#N; ΔE 19 ± 1 kcal/mol, barrier 71 ± 1 kcal/mol
4. C=C=C=C=C1COC(=N)ON1; ΔE 29 ± 1 kcal/mol, barrier 71 ± 1 kcal/mol
5. C=CC#C/C(C=O)=N/OC=N; ΔE 8 ± 1 kcal/mol, barrier 84 ± 1 kcal/mol

* * *

Reactions of C#CC(N)SN.N=C/C(O)=C/F
1. C=C([C@@H](F)C(=O)C=N)[C@@H](N)SN; ΔE -43 ± 1 kcal/mol, barrier 32 ± 1 kcal/mol
2. NS[C@@H](N)C1=CNC=C(O)[C@H]1F; ΔE -61 ± 1 kcal/mol, barrier 35 ± 1 kcal/mol
3. C#C[C@@H](N)SN[C@@H](N)/C(O)=C/F; ΔE -13 ± 1 kcal/mol, barrier 51 ± 1 kcal/mol

* * *

Reactions of COC1=CNOC1F
1. CO[C@@]1(C=N)O[C@@H]1F; ΔE -17 ± 1 kcal/mol, barrier 30 ± 1 kcal/mol
2. COC(F)(C=N)C=O; ΔE -31 ± 1 kcal/mol, barrier 33 ± 1 kcal/mol
3. COc1cnoc1.F; ΔE -12 ± 1 kcal/mol, barrier 44 ± 1 kcal/mol
4. COc1cnoc1F.[H][H]; ΔE 18 ± 1 kcal/mol, barrier 66 ± 1 kcal/mol

* * *

Reactions of CC=C=C(COC)NCC
1. C=C(/C=C/C)NCC.C=O; ΔE -6 ± 1 kcal/mol, barrier 49 ± 1 kcal/mol
2. C=C/[C-]=C(/COC)[NH2+]CC; ΔE 48 ± 1 kcal/mol, barrier 62 ± 1 kcal/mol
3. CCNC1=CC(C)COC1; ΔE -34 ± 1 kcal/mol, barrier 104 ± 1 kcal/mol

* * *

Reactions of CC(=S)/C=C/OC(C)=C(C)C
1. C=C=C(C)C.CC(=S)CC=O; ΔE 29 ± 1 kcal/mol, barrier 63 ± 1 kcal/mol
2. CC(=S)C(C=O)C(C)=C(C)C; ΔE -6 ± 1 kcal/mol, barrier 73 ± 2 kcal/mol

* * *

Reactions of C#CN(C(=O)Cl)C(=O)Br
1. C#CN=C=O.O=C(Cl)Br; ΔE 9 ± 1 kcal/mol, barrier 44 ± 1 kcal/mol
2. O=C(Br)C=C=NC(=O)Cl; ΔE -20 ± 1 kcal/mol, barrier 61 ± 1 kcal/mol
3. O=C(Cl)C=C=NC(=O)Br; ΔE -19 ± 1 kcal/mol, barrier 62 ± 1 kcal/mol
4. C#CBr.O=C=NC(=O)Cl; ΔE 8 ± 1 kcal/mol, barrier 64 ± 1 kcal/mol
5. C#CCl.O=C=NC(=O)Br; ΔE 10 ± 1 kcal/mol, barrier 68 ± 1 kcal/mol

* * *

Reactions of Cc1css/c1=[NH+]\[BH2-]C(=O)OCS
1. C=S.Cc1css/c1=[NH+]\[BH2-]C(=O)O; ΔE 17 ± 1 kcal/mol, barrier 47 ± 1 kcal/mol
2. Cc1css/c1=[NH+]\[BH2-]SCOC=O; ΔE -7 ± 1 kcal/mol, barrier 64 ± 1 kcal/mol

* * *

Reactions of CCC(S)(C#CCl)CC=N
1. C=C.N=CCC(S)=C=CCl; ΔE 20 ± 1 kcal/mol, barrier 58 ± 1 kcal/mol
2. C=C=N.CCC(S)=C=CCl; ΔE 20 ± 1 kcal/mol, barrier 63 ± 1 kcal/mol
3. CC.N=CCC(=S)C#CCl; ΔE 20 ± 1 kcal/mol, barrier 82 ± 1 kcal/mol
4. CC=N.CCC(=S)C#CCl; ΔE 17 ± 1 kcal/mol, barrier 85 ± 1 kcal/mol
5. C#CCl.C/C=C(/S)CC=N; ΔE 24 ± 1 kcal/mol, barrier 93 ± 1 kcal/mol

* * *

Reactions of O=NC(=O)N1NO1.S[C@@]12C[C@@H]1NS2
1. O=N[C@@](O)(S[C@@]12C[C@@H]1NS2)N1NO1; ΔE -19 ± 2 kcal/mol, barrier 36 ± 2 kcal/mol

* * *

Reactions of CN1CS[C@@](C)(C=O)[C@H]1N
1. C/C(=C\O)SCN(C)C=N; ΔE 11 ± 1 kcal/mol, barrier 35 ± 1 kcal/mol
2. C/C(=C/O)C(N)N(C)C=S; ΔE 8 ± 1 kcal/mol, barrier 49 ± 1 kcal/mol
3. CC(C=O)SCN(C)C=N; ΔE 6 ± 1 kcal/mol, barrier 56 ± 1 kcal/mol
4. CNCSC(C)(C=N)C=O; ΔE 14 ± 1 kcal/mol, barrier 58 ± 1 kcal/mol
5. C[C@H]1C(=O)SCN(C)[C@@H]1N; ΔE -9 ± 1 kcal/mol, barrier 76 ± 1 kcal/mol
6. C=C1SCN(C)C1N.C=O; ΔE 31 ± 1 kcal/mol, barrier 82 ± 1 kcal/mol
7. CN1CSC[C@@H](C=O)[C@H]1N; ΔE 0 ± 1 kcal/mol, barrier 96 ± 1 kcal/mol

* * *

Reactions of C/C=C(\C)C1=CCC1
1. C=CC(=C)/C(C)=C/C; ΔE -4 ± 1 kcal/mol, barrier 38 ± 1 kcal/mol
2. CC1=C2CC[C@@H]2[C@H]1C; ΔE 31 ± 1 kcal/mol, barrier 57 ± 1 kcal/mol
3. C=CC(C)=C1CCC1; ΔE 0 ± 1 kcal/mol, barrier 71 ± 1 kcal/mol
4. CC/C(C)=C1\C=CC1; ΔE 4 ± 1 kcal/mol, barrier 83 ± 1 kcal/mol

* * *

Reactions of CN1CC1Cl
1. C/N=C/CCl; ΔE -18 ± 1 kcal/mol, barrier 53 ± 1 kcal/mol
2. C=NCCCl; ΔE -16 ± 1 kcal/mol, barrier 60 ± 1 kcal/mol
3. C=NC(C)Cl; ΔE -20 ± 1 kcal/mol, barrier 62 ± 1 kcal/mol
4. CC1CN1Cl; ΔE 15 ± 1 kcal/mol, barrier 99 ± 1 kcal/mol